Calculated start, saddle point and product (gas phase, no zero-point energy; machine-learned potential, ±4 kJ/mol)

C[S-].Nc1ccc(/C=C\CCl)cc1 → CS.[NH-]c1ccc(/C=C\CCl)cc1 (hydrogen transfer between molecules)

Start (Å)
C -1.97 1.24 -1.41
C -3.04 0.82 -2.10
C -3.35 -0.60 -2.42
Cl -3.97 -0.74 -4.12
C -0.94 0.43 -0.75
C -1.19 -0.82 -0.17
C -0.18 -1.54 0.45
C 1.13 -1.04 0.52
N 2.15 -1.75 1.08
C 1.38 0.23 -0.03
C 0.36 0.94 -0.63
H -1.83 2.31 -1.33
H -3.72 1.56 -2.50
H -2.47 -1.23 -2.37
H -4.14 -1.02 -1.81
H -2.20 -1.21 -0.16
H -0.41 -2.50 0.90
H 3.00 -1.22 1.37
H 1.88 -2.50 1.69
H 2.38 0.64 0.07
H 0.58 1.93 -1.03
C 3.26 1.05 3.05
S 4.49 0.20 2.00
H 3.61 2.04 3.34
H 3.05 0.49 3.96
H 2.31 1.18 2.52

Saddle point (Å), 55 kJ/mol above the start
C -1.50 1.38 -2.05
C -2.77 1.07 -2.37
C -3.46 -0.20 -2.02
Cl -4.71 -0.61 -3.27
C -0.51 0.66 -1.27
C -0.80 -0.39 -0.38
C 0.20 -1.05 0.31
C 1.58 -0.71 0.18
N 2.58 -1.32 0.82
C 1.85 0.39 -0.68
C 0.84 1.04 -1.37
H -1.14 2.33 -2.44
H -3.36 1.79 -2.93
H -2.78 -1.04 -1.99
H -4.02 -0.16 -1.09
H -1.82 -0.67 -0.18
H -0.07 -1.84 1.01
H 3.24 -0.50 1.90
H 2.20 -2.09 1.37
H 2.88 0.71 -0.79
H 1.10 1.86 -2.03
C 2.01 -0.40 3.94
S 3.56 0.17 3.19
H 1.91 0.02 4.93
H 1.99 -1.49 4.02
H 1.16 -0.08 3.33

Product (Å), +46 kJ/mol from the start
C -1.84 1.15 -1.48
C -3.06 0.76 -1.92
C -3.53 -0.65 -1.97
Cl -4.50 -0.95 -3.48
C -0.78 0.39 -0.87
C -0.95 -0.82 -0.17
C 0.11 -1.50 0.39
C 1.47 -1.03 0.29
N 2.53 -1.64 0.81
C 1.62 0.22 -0.40
C 0.55 0.89 -0.93
H -1.62 2.21 -1.62
H -3.74 1.50 -2.31
H -2.71 -1.35 -1.99
H -4.21 -0.92 -1.16
H -1.94 -1.21 -0.01
H -0.07 -2.41 0.95
H 3.62 -0.60 1.65
H 2.24 -2.49 1.29
H 2.62 0.62 -0.48
H 0.72 1.83 -1.44
C 2.60 1.03 3.04
S 4.20 0.40 2.46
H 2.78 1.92 3.64
H 2.09 0.28 3.65
H 1.97 1.29 2.20

Bond lengths, start to saddle to product (Å; atoms in order): N9–H18 1.04, 1.51, 1.73; H18–S23 2.16, 1.49, 1.41